Computed reactant, transition state and product (electronic energies, gas phase; ±0.5 kcal/mol)

CCSC(O)F → CCSC=O.F (loss of hydrogen fluoride)

Start (Å)
C 0.67 1.27 -1.17
C -0.53 1.07 -0.26
S -1.33 -0.55 -0.47
C -0.50 -1.47 0.81
O 0.87 -1.36 0.69
F -0.86 -1.02 2.07
H 0.39 1.17 -2.22
H 1.09 2.27 -1.02
H 1.44 0.53 -0.95
H -1.31 1.80 -0.47
H -0.27 1.16 0.79
H -0.85 -2.50 0.74
H 1.26 -1.82 1.44

Saddle point (Å), 34 kcal/mol above the start
C 0.67 1.19 -1.31
C -0.44 1.10 -0.28
S -1.38 -0.45 -0.38
C -0.40 -1.48 0.54
O 0.83 -1.18 0.85
F -0.63 -1.47 2.48
H 0.28 1.10 -2.32
H 1.16 2.16 -1.23
H 1.41 0.41 -1.15
H -1.19 1.87 -0.43
H -0.07 1.17 0.73
H -0.76 -2.50 0.59
H 0.60 -1.36 1.88

Product (Å), -11 kcal/mol from the start
C 0.66 1.21 -1.37
C -0.64 1.25 -0.59
S -1.53 -0.32 -0.63
C -0.66 -1.19 0.58
O 0.27 -0.76 1.23
F 1.02 -2.63 2.91
H 0.48 0.97 -2.42
H 1.15 2.18 -1.32
H 1.33 0.47 -0.96
H -1.33 1.98 -1.00
H -0.47 1.49 0.46
H -1.04 -2.21 0.72
H 0.84 -1.90 2.36

Changing bonds at start, saddle and product (Å; atoms numbered as listed): C4–F6 1.39, 1.96, 3.21; O5–H13 0.96, 1.07, 1.70; F6–H13 2.35, 1.38, 0.94


CC1CCNCP1C → C=CCCNCPC

Start (Å)
C 0.82 -0.46 -2.10
C -0.35 -0.25 -1.14
C -0.40 -1.34 -0.06
C 0.71 -1.25 0.98
N 0.74 -0.01 1.76
C 0.93 1.17 0.93
P -0.28 1.48 -0.46
C -1.85 1.54 0.48
H 0.80 0.27 -2.90
H 1.79 -0.37 -1.60
H 0.78 -1.46 -2.54
H -1.27 -0.30 -1.72
H -1.37 -1.31 0.45
H -0.35 -2.32 -0.55
H 1.68 -1.35 0.50
H 0.62 -2.08 1.68
H -0.12 0.07 2.29
H 0.93 2.06 1.56
H 1.92 1.11 0.48
H -1.92 2.51 0.98
H -1.97 0.75 1.23
H -2.68 1.48 -0.22

Saddle point (Å), 77 kcal/mol above the start
C 0.77 -0.47 -2.00
C -0.40 -0.83 -1.27
C -0.40 -1.79 -0.10
C 0.67 -1.53 0.97
N 0.60 -0.23 1.63
C 0.80 0.88 0.71
P -0.56 1.14 -0.54
C -1.57 2.25 0.61
H 0.45 1.23 -1.71
H 1.75 -0.70 -1.60
H 0.70 -0.37 -3.07
H -1.30 -0.93 -1.87
H -1.38 -1.78 0.38
H -0.25 -2.80 -0.49
H 1.66 -1.62 0.53
H 0.59 -2.30 1.74
H -0.28 -0.14 2.13
H 0.90 1.80 1.28
H 1.73 0.71 0.18
H -1.03 3.19 0.77
H -1.73 1.77 1.57
H -2.54 2.47 0.16

Product (Å), 30 kcal/mol from the start
C 1.15 -1.28 -2.16
C -0.05 -1.50 -1.61
C -0.33 -1.89 -0.18
C 0.69 -1.44 0.87
N 0.58 -0.10 1.42
C 0.65 1.01 0.49
P -0.95 1.46 -0.35
C -1.69 2.47 1.00
H -0.44 2.53 -1.12
H 2.07 -1.32 -1.58
H 1.24 -1.04 -3.21
H -0.92 -1.45 -2.26
H -1.31 -1.51 0.10
H -0.40 -2.98 -0.15
H 1.71 -1.56 0.49
H 0.62 -2.12 1.72
H -0.25 -0.03 2.00
H 1.02 1.90 1.02
H 1.38 0.77 -0.28
H -1.01 3.22 1.38
H -1.99 1.81 1.81
H -2.60 2.96 0.63

Changing bonds at start, saddle and product (Å; atoms numbered as listed): C1–H9 1.09, 1.75, 4.25; C2–P7 1.86, 2.10, 3.34; P7–H9 2.93, 1.55, 1.42